Easiest reactions found, calculated (gas phase, no zero-point energy; reactants and products apart; closed-shell steps only)

product, barrier, reaction energy (kJ/mol)

C/C(Br)=C\S/C(O)=C\F
CC(Br)/C=[S+]\C([O-])=C/F	153 ± 3	+95 ± 9  ([1,5] hydrogen shift)
C=C(Br)[C@H]1S[C@@]1(O)CF	189 ± 3	-30 ± 3
C[C@H](Br)[C@@H]1SC(=O)[C@H]1F	195 ± 3	-125 ± 3
C/C(Br)=C\SC(=O)CF	215 ± 3	-88 ± 3  ([1,3] hydrogen shift)
C/C(Br)=C\S.O=C=CF	216 ± 3	+113 ± 3

---

NCC/C(O)=C/Br
C=C(O)CBr.C=N	213 ± 2	+107 ± 2
NCCC(=O)CBr	277 ± 2	-30 ± 2  ([1,3] hydrogen shift)
C=C/C(O)=C/Br.N	296 ± 2	+57 ± 2  (loss of ammonia)
Br.NCCC=C=O	313 ± 2	+71 ± 2  (loss of hydrogen bromide)
NCC=C=CBr.O	375 ± 2	+140 ± 2  (loss of water)
CCN.O=C=CBr	404 ± 2	+118 ± 2
C/C(O)=C/Br.C=N	435 ± 2	+92 ± 2

---

FC1(S)CCCCC1
F.S=C1CCCCC1	202 ± 2	+49 ± 2  (loss of hydrogen fluoride)
F.SC1=CCCCC1	247 ± 2	+60 ± 2  (loss of hydrogen fluoride)
FC1=CCCCC1.S	296 ± 2	+92 ± 2  (loss of hydrogen sulfide)
CCCCCC(F)=S	332 ± 2	+66 ± 2
FC1(CS)CCCC1	398 ± 2	+21 ± 2

---

N=C/C(O)=C/O
[NH2+]=C/C([O-])=C/O	81 ± 2	+22 ± 2  ([1,4] hydrogen shift)
OC1=CNC1O	202 ± 2	+99 ± 2  (ring closure (ring of 4))
N=CC(O)C=O	285 ± 2	+2 ± 2
N/C=C(\O)C=O	298 ± 2	-55 ± 2  ([1,5] hydrogen shift)

---

CC[C@H](S)[C@@H](C)[C@@H](C)Cl
C=C[C@H](C)[C@@H](S)CC.Cl	237 ± 3	+91 ± 3  (loss of hydrogen chloride)
C/C=C(/C)C(S)CC.Cl	247 ± 3	+76 ± 3  (loss of hydrogen chloride)
CC[C@H](S)[C@@](C)(Cl)CC	260 ± 3	-4 ± 3
C/C=C\[C@@H](C)[C@@H](C)Cl.S	279 ± 3	+83 ± 3  (loss of hydrogen sulfide)
CC/C=C(/C)C(C)Cl.S	280 ± 3	+82 ± 3  (loss of hydrogen sulfide)
CC.C[C@@H](Cl)[C@H](C)C=S	324 ± 3	+92 ± 3  (loss of ethane)
CCC(C)Cl.CCC=S	336 ± 3	+88 ± 3
CC[C@@H](C)[C@H](S)[C@@H](C)Cl	389 ± 3	+11 ± 3

---

O=C1C[C@]2(F)CO[C@]12O
O=C1OC[C@@]2(F)C[C@@]12O	78 ± 3	-96 ± 3
C=C(F)COC(O)=C=O	137 ± 3	+73 ± 3
O=C1CC(F)(CO)C1=O	174 ± 3	-48 ± 3
F.O=C1C=C2COC12O	315 ± 3	+179 ± 3  (loss of hydrogen fluoride)
OC1=C[C@]2(F)CO[C@]12O	338 ± 3	+37 ± 3

---

BrCC1=CSC1
C=C(C=S)CBr	122 ± 2	-13 ± 2  (ring opening)

---

CC1=C[C@H](Br)C[C@@H]1C
C[C@H]1CC=C[C@@]1(C)Br	151 ± 2	+5 ± 2  ([1,3] shift of a group)
CC(C)=C(C)/C=C/Br	385 ± 2	+80 ± 2
C/C=C(C)/C=C(\C)Br	394 ± 2	+79 ± 2

---

CCC1(N=O)SN1C
CC/C(=N/C)SN=O	146 ± 9	-85 ± 2
C=NS/C(CC)=N\O	146 ± 2	-111 ± 2
C=NC1(CC)SN1O	246 ± 9	-42 ± 2

---

CC(C)C(=O)OC(N)Br
Br.CC(C)C(=O)OC=N	79 ± 3	+71 ± 3  (loss of hydrogen bromide)
CC(C)C(=O)Br.NC=O	82 ± 3	+20 ± 3
CC(C)C(=O)O.N=CBr	122 ± 3	+56 ± 3
CC(C)=C(O)OC(N)Br	337 ± 3	+110 ± 3  ([1,3] hydrogen shift)

---

C[C@H]1P(C)OC[C@]1(N)SN
CC1C(=N)COP1C.NS	208 ± 3	+83 ± 3
CC1=C(N)COP1C.NS	263 ± 3	+81 ± 3
CCC1(N)COP(C)NS1	418 ± 3	-37 ± 3
CCP(C)OCC(=N)SN	422 ± 3	+38 ± 3

---

C=C1C=NC1C.Cc1ncns1
C[C@H]1N=C[C@@]12C[C@@]1(C)N=CN2S1	149 ± 4	+27 ± 4  ([4+2] cycloaddition)
C[C@H]1N=C[C@@]12CN1C=N[C@]2(C)S1	159 ± 4	+29 ± 4  ([4+2] cycloaddition)
C[C@H]1C2=CN1[C@]1(C)SN=CN1C2	264 ± 4	+243 ± 4  ([4+2] cycloaddition)
CC1=NC(CC2=CN=C2C)NS1	272 ± 4	+122 ± 4  (addition)